Calculated barriers (gas phase, no zero-point energy; machine-learned potential, ±2 kJ/mol)

S[C@@]1(Cl)[C@H]2C[C@H]21
- Cl.S=C1[C@@H]2C[C@H]12: Ea = 124 kJ/mol  (loss of hydrogen chloride)
- SC1=CCC1Cl: Ea = 146 kJ/mol

---

CC(=O)CC(O)CCl
- C=C(C)O.O=CCCl: Ea = 165 kJ/mol
- C[C@]1(O)C[C@@H](CCl)O1: Ea = 226 kJ/mol
- C[C@]1(O)C[C@H](CCl)O1: Ea = 231 kJ/mol
- C/C(O)=C/C(O)CCl: Ea = 251 kJ/mol
- C=C(O)CC(C)=O.Cl: Ea = 266 kJ/mol  (loss of hydrogen chloride)
- C=C(C)O.O/C=C\Cl: Ea = 268 kJ/mol
- C=C(O)CC(O)CCl: Ea = 295 kJ/mol  ([1,3] hydrogen shift)
- C/C(O)=C\C(O)CCl: Ea = 298 kJ/mol  ([1,3] hydrogen shift)
- CC(C)=O.O=CCCl: Ea = 392 kJ/mol  (loss of acetone)
- CC(=O)CC=O.CCl: Ea = 396 kJ/mol  (loss of chloromethane)